Calculated start, saddle point and product (gas phase, no zero-point energy; from a machine-learned potential, ±0.3 kcal/mol)

C[C@]1(O)O[C@]1(C)O → CC(=O)C(C)(O)O

Reactant (Å):
C -0.563 1.543 1.113
C -0.473 0.573 -0.022
O -0.689 1.240 -1.211
O -1.173 -0.675 0.117
C 0.261 -0.696 0.049
C 0.888 -1.362 -1.135
O 0.896 -1.118 1.200
H 0.173 2.332 0.975
H -1.555 1.989 1.120
H -0.388 1.062 2.070
H -0.805 0.589 -1.906
H 0.801 -2.440 -1.017
H 1.943 -1.100 -1.184
H 0.409 -1.075 -2.066
H 0.351 -0.870 1.951

Transition state (Å), 28.0 kcal/mol above it:
C -0.203 1.718 0.966
C -0.475 0.686 -0.044
O -1.285 0.982 -0.997
O -1.230 -1.293 -0.033
C -0.005 -0.748 0.008
C 0.953 -1.126 -1.110
O 0.668 -0.949 1.250
H 0.874 1.864 1.041
H -0.726 2.643 0.746
H -0.517 1.314 1.928
H -1.548 0.078 -1.321
H 1.062 -2.208 -1.077
H 1.930 -0.663 -0.975
H 0.549 -0.846 -2.082
H 0.027 -1.460 1.755

Product (Å), at -19.9 kcal/mol:
C 0.223 1.801 0.419
C -0.693 0.738 -0.102
O -1.779 0.977 -0.589
O -1.216 -1.542 -0.540
C -0.236 -0.730 0.015
C 1.102 -0.975 -0.645
O -0.089 -1.012 1.397
H 1.036 1.946 -0.293
H -0.322 2.733 0.530
H 0.660 1.490 1.365
H -1.941 -0.947 -0.788
H 1.303 -2.042 -0.611
H 1.893 -0.449 -0.115
H 1.073 -0.649 -1.683
H -0.940 -1.347 1.691

Bond lengths, start to saddle to product (Å; atoms in order): C2–O4 1.44, 2.12, 2.38; O3–H11 0.96, 1.00, 1.94; O4–H11 2.41, 1.91, 0.97